Computed reactions, easiest found (gas phase, no zero-point energy; reactants and products apart; closed-shell steps only; machine-learned potential)

C=C=NC(O)CCC

| product | barrier (kcal/mol) | reaction energy (kcal/mol) | kind |
|---|---|---|---|
| CC#N.CCCC=O | 23.8 ± 0.6 | -14.7 ± 0.6 |  |
| CC#N.CC/C=C\O | 39.4 ± 0.6 | -6.2 ± 0.6 |  |
| CC#N.CC/C=C/O | 39.7 ± 0.6 | -6.1 ± 0.6 |  |
| C=C=N.CCCC=O | 52.5 ± 0.6 | 13.2 ± 0.6 |  |
| C=C=N/C=C\CC.O | 75.9 ± 0.6 | 14.6 ± 0.6 | loss of water |

C=NCC[SiH3].CC1=CON1N

| product | barrier (kcal/mol) | reaction energy (kcal/mol) | kind |
|---|---|---|---|
| CC1(C/N=C/C[SiH3])CON1N | 32.8 ± 0.8 | -32.5 ± 0.8 | addition |
| C=C1C(CNCC[SiH3])ON1N | 37.5 ± 0.8 | -21.6 ± 0.8 | addition |

C=C1C=CCC(C)C1

| product | barrier (kcal/mol) | reaction energy (kcal/mol) | kind |
|---|---|---|---|
| C=CC/C=C\C(=C)C | 63.5 ± 0.4 | 26.6 ± 0.3 |  |
| CC1=CC=CC(C)C1 | 70.5 ± 0.4 | 0.4 ± 0.3 | [1,5] hydrogen shift |
| C=C1C[C@H]2CC[C@@H]1C2 | 70.5 ± 2.0 | -1.6 ± 0.3 |  |
| C[C@H]1C=C[C@@H]2C[C@@H]2C1 | 81.6 ± 2.0 | 11.6 ± 0.3 |  |
| C[C@@]12C=CC[C@@H](C1)C2 | 104.2 ± 0.4 | 11.9 ± 0.3 |  |

COC(=S)CBr.O=c1ccos1

| product | barrier (kcal/mol) | reaction energy (kcal/mol) | kind |
|---|---|---|---|
| CO/C(=C/Br)SC1CC(=O)SO1 | 39.5 ± 0.8 | 5.6 ± 0.8 | addition |
| CO/C(=C\Br)SC1COSC1=O | 42.5 ± 0.8 | 7.2 ± 0.8 | addition |
| CO/C(=C\Br)SOC1C=COS1 | 69.0 ± 0.8 | 35.1 ± 0.8 | addition |

C[C@]1(O)[C@H](O)[C@H](N)[C@]1(O)F

| product | barrier (kcal/mol) | reaction energy (kcal/mol) | kind |
|---|---|---|---|
| C[C@@]1(O)C(=O)[C@@H](N)[C@H]1O.F | 50.1 ± 0.7 | 13.1 ± 0.7 | loss of hydrogen fluoride |
| C[C-]([OH2+])[C@H](O)[C@H](N)C(=O)F | 66.4 ± 0.7 | 60.7 ± 0.7 |  |
| C[C@@](O)(C(=O)F)[C@H](O)CN | 77.7 ± 0.7 | -15.1 ± 0.7 |  |
| CC1=C(O)[C@H](N)[C@]1(O)F.O | 79.2 ± 0.7 | 14.5 ± 0.7 | loss of water |
| C[C@@H](O)[C@@](O)(F)[C@@H](N)C=O | 81.2 ± 0.8 | -9.5 ± 0.7 |  |
| C[C@@]1(O)C(F)=C(N)[C@H]1O.O | 82.5 ± 0.7 | 24.5 ± 0.7 | loss of water |
| CC(=O)[C@H](O)[C@H](N)[C@H](O)F | 85.4 ± 0.7 | -12.0 ± 0.7 |  |

C=NCC(=C)N(O)C(C)C

| product | barrier (kcal/mol) | reaction energy (kcal/mol) | kind |
|---|---|---|---|
| C=NCC(=C)N=C(C)C.O | 64.3 ± 0.7 | -29.4 ± 0.7 | loss of water |
| C=CCN=C.CC(C)N=O | 114.3 ± 0.7 | 24.1 ± 0.7 |  |